Computed reactions and their energies (gas phase, no zero-point energy; products apart; from a machine-learned potential, ±0.6 kcal/mol)

C[C@@H:1]([SH:2])[O:3][C@](F)(Cl)CF>>C[CH:1]=[S:2].FCC(F)(Cl)[OH:3]
broken C1–O3, S2–H4; formed O3–H4
ΔE 14.2 kcal/mol

C[C@@H](S)O[C@:1](F)([Cl:2])[CH2:3][F:4]>>CC(S)O[C:1](F)([CH2:3][Cl:2])[F:4]
broken C1–Cl2, C3–F4; formed C1–F4, Cl2–C3
ΔE -10.2 kcal/mol

C[C@@H](S)O[C@@:1](Cl)([F:2])[CH2:3]F>>CC(S)O/[C:1](Cl)=[CH:3]\F.[FH:2]
broken C1–F2, C3–H4; formed F2–H4
ΔE 22.4 kcal/mol

C[C@@H](S)[O:1][C@:2](F)(Cl)[CH2:3]F>>CC(S)[OH:1].F/[C:2](Cl)=[CH:3]/F
broken O1–C2, C3–H4; formed O1–H4
ΔE 30.8 kcal/mol